Computed reactions and barriers (electronic energies, gas phase; products apart; closed-shell steps only)

reactant: Cl/C=C/[CH:1]=[N:2]/[CH2:3]C#[CH:4]
product: C(=[CH2:3])=[CH2:4].Cl/C=C/[C:1]#[N:2]
bonds: broken C1–H5, N2–C3; formed C4–H5
barrier: 1.93 ± 0.03 eV
reaction energy: +0.02 ± 0.02 eV

---

reactant: C(/N=C\C=[CH:1]/Oc1ccccc1)=[CH2:2]
product: C1=C[CH:1](Oc2ccccc2)[CH2:2]C=N1
bonds: formed C1–C2
barrier: 1.53 ± 0.04 eV
reaction energy: -0.75 ± 0.04 eV

---

reactant: CC(/N=C\C=[CH:1]\CF)=[CH2:2]
product: CC1=NC=C[CH:1](CF)[CH2:2]1
bonds: formed C1–C2
barrier: 1.24 ± 0.03 eV
reaction energy: -1.00 ± 0.03 eV

reactant: CC(/N=[CH:1]\C=C\CF)=[CH2:2]
product: CC1=N[CH:1](/C=C/CF)[CH2:2]1
bonds: formed C1–C2
barrier: 1.71 ± 0.03 eV
reaction energy: +0.15 ± 0.03 eV

reactant: CC(/N=C\[CH:1]=C\CF)=[CH2:2]
product: CC(=NC=[C:1]=CCF)[CH3:2]
bonds: broken C1–H3; formed C2–H3
barrier: 1.88 ± 0.03 eV
reaction energy: +0.55 ± 0.03 eV

reactant: FC/[CH:1]=C/C=[N:2]\C([CH3:3])=[CH2:4]
product: FC[CH:1]1C=C[NH:2]C(=[CH2:3])[CH2:4]1
bonds: broken C3–H5; formed C1–C4, N2–H5
barrier: 3.24 ± 0.03 eV
reaction energy: -0.91 ± 0.03 eV

---

reactant: Cc1ccc(/N=C\C=[CH2:1])[cH:2]c1
product: CC1=C[CH:2]2C(=NC=C[CH2:1]2)C=C1
bonds: formed C1–C2
barrier: 2.48 ± 0.10 eV
reaction energy: +0.20 ± 0.03 eV

---

reactant: C=C(C)/[N:2]=C/[CH:1]=C/[Si](C)(C)C
product: C=C(C)[NH:2]C=[C:1]=C[Si](C)(C)C
bonds: broken C1–H3; formed N2–H3
barrier: 3.13 ± 0.03 eV
reaction energy: +0.75 ± 0.03 eV

---

reactant: CC(C)/[CH:1]=[CH:2]/[CH:3]=N\c1occ[cH:4]1
product: CC(C)[C@H:1]1[C@@H:2]2[C@H:3]1N=C1OC=C[C@@H:4]12
bonds: formed C1–C3, C2–C4
barrier: 3.16 ± 0.09 eV
reaction energy: +0.61 ± 0.04 eV